Calculated relative energies of isomers, kJ/mol (electronic energies, gas phase; best shapes found; ±2 kJ/mol)

| isomer | energy |
|---|---|
| N=C/C=C1\COCN1 | 0 |
| NC=C=C1COCN1 | 95 |
| C=NC(=C=CN)CO | 124 |
| COCNC#CC=N | 159 |

| isomer | energy |
|---|---|
| C=C1CCCN1N | 0 |
| C=CC/C(C)=N/N | 22 |
| CC1=[N+]([NH-])CCC1 | 35 |
| C=C(CCC)N=N | 41 |
| C=CN(N)C(=C)C | 63 |

| isomer | energy |
|---|---|
| CC(C=S)CC#N | 0 |
| C=C=NS/C=C/C | 150 |
| C=CC1SN1C=C | 172 |
| C#CN1SC1CC | 246 |

| isomer | energy |
|---|---|
| C=N/C(CC=N)=N\CC(C)=O | 0 |
| C=NC(C)(C=N)/N=C/C(C)=O | 12 |
| C=N[C@@]1(/N=C/C(C)=O)C[C@@H]1N | 52 |